Calculated barriers (gas phase, no zero-point energy; relative to separate molecules)

reaction, barrier (kcal/mol)
CNC(C)(O)C1(CCN)CC1 -> CC(=O)C1(CCN)CC1.CN | 37.2 ± 0.8
CNC(C)(O)C1(CCN)CC1 -> C/N=C(/C)C1(CCN)CC1.O | 46.2 ± 0.8
CNC(C)(O)C1(CCN)CC1 -> C.CNC(=O)C1(CCN)CC1 | 72.1 ± 0.8
CNC(C)(O)C1(CCN)CC1 -> CC/C(=C/CN)C(C)(O)NC | 80.5 ± 2.1
CNC(C)(O)C1(CCN)CC1 -> C[NH2+][C-](C)O.NCCC1=CC1 | 105.9 ± 0.8
C=C(C)OB(C)C(=C)C -> C[B-]1=C(C)CCC(C)=[O+]1 | 52.5 ± 0.7
C=C(C)OB(C)C(=C)C -> C=C(C)B(C)O.C=C=C | 82.2 ± 0.7
C=C(C)OB(C)C(=C)C -> C#CC.C=C(C)B(C)O | 88.3 ± 0.6
C=CC1=NOC1.O/C=C\NO -> C[C@H](C1=NOC1)[C@H](C=O)NO | 28.1 ± 0.8
CN(CN)CC(=O)F -> CN1CNC(=O)C1.F | 27.1 ± 0.6
CN(CN)CC(=O)F -> F.[C-]#[O+].[CH]N(C)CN | 53.5 ± 0.6
CN(CN)CC(=O)F -> C=N.CNCC(=O)F | 61.5 ± 0.6
CN(CN)CC(=O)F -> CN(C=C=O)CN.F | 62.0 ± 0.6
CN(CN)CC(=O)F -> CN(/C=C(/O)F)CN | 78.4 ± 0.6